Easiest reactions found, calculated (electronic energies, gas phase; relative to separate molecules; products apart, ions in contact; machine-learned potential)

From CSNSC.S=C1C=NC1

| product | barrier (kcal/mol) | reaction energy (kcal/mol) |
|---|---|---|
| CSN(SC)SC1=CNC1 | 52.0 ± 0.7 | -5.0 ± 0.7 |

From C=C(F)C12[CH-][S+]1O2.CPC(C)(S)Cl

| product | barrier (kcal/mol) | reaction energy (kcal/mol) |
|---|---|---|
| CPC(C)(Cl)SC/C(F)=C1\CSO1 | 33.3 ± 0.9 | -14.7 ± 0.9 |
| CP[C@@](C)(Cl)S[C@](C)(F)C12[CH-][S+]1O2 | 36.8 ± 2.2 | -18.1 ± 0.9 |
| C=C(F)[C@@]1(S[C@](C)(Cl)PC)CSO1 | 40.0 ± 2.2 | -13.9 ± 0.9 |

From CC(O)C(=O)C(C)(C)C=O

| product | barrier (kcal/mol) | reaction energy (kcal/mol) |
|---|---|---|
| C[C@@H]1O[C@H](O)C(C)(C)C1=O | 34.3 ± 0.4 | -9.7 ± 0.4 |
| C/C(O)=C1/OC(O)C1(C)C | 60.4 ± 0.4 | +16.7 ± 0.4 |
| C/C(O)=C(\O)C(C)(C)C=O | 72.0 ± 0.4 | +10.5 ± 0.4 |
| C=CC(=O)C(C)(C)C=O.O | 73.0 ± 0.4 | +14.3 ± 0.4 |
| C=C(C)C(=O)C(C)O.C=O | 81.2 ± 0.5 | +27.2 ± 0.4 |
| CC(C)C(=O)C(C)OC=O | 81.7 ± 0.4 | -11.5 ± 0.4 |
| C.CC(C)(C=O)C(=O)C=O | 90.3 ± 0.4 | +17.0 ± 0.4 |

From NSC1=CNCC1

| product | barrier (kcal/mol) | reaction energy (kcal/mol) |
|---|---|---|
| NC1NCCC1=S | 51.3 ± 2.1 | -8.1 ± 0.5 |
| N.S=C1C=NCC1 | 56.0 ± 0.5 | -0.3 ± 0.5 |
| NSC1[C]NCC1 | 67.5 ± 0.5 | +29.5 ± 0.5 |
| C1=CNCC1.N=S | 70.9 ± 0.5 | +42.2 ± 2.1 |
| N=[S+][C-]1CCNC1 | 80.2 ± 2.1 | +22.3 ± 0.5 |

From CC(N=O)C(=O)Br

| product | barrier (kcal/mol) | reaction energy (kcal/mol) |
|---|---|---|
| CC=C=O.O=NBr | 30.0 ± 0.5 | +22.5 ± 0.5 |
| C/C=C(/Br)ON=O | 32.5 ± 0.5 | +23.4 ± 0.5 |
| Br.CC(=C=O)N=O | 43.0 ± 0.6 | +19.1 ± 0.6 |
| C=CC(=O)Br.N=O | 43.3 ± 0.5 | +24.8 ± 0.5 |
| C/C(=N/O)C(=O)Br | 57.5 ± 0.5 | -15.5 ± 0.5 |
| O=NCCC(=O)Br | 69.0 ± 2.1 | -1.2 ± 0.5 |

From C[C@@]1(Cl)ON=C[C@@]12CC[C@H]2O

| product | barrier (kcal/mol) | reaction energy (kcal/mol) |
|---|---|---|
| Cc1oncc1CCC=O.Cl | 21.6 ± 0.8 | -12.6 ± 0.8 |
| CC1(Cl)ONC=C1CCC=O | 54.4 ± 0.8 | 0.0 ± 0.8 |
| C[C@@]1(Cl)ON=C[C@]12C=CC2.O | 77.4 ± 0.8 | +19.3 ± 0.8 |
| CC[C@]1(C=O)C=NO[C@@]1(C)Cl | 83.0 ± 0.8 | -8.1 ± 0.8 |

From C=C(F)C(=S)Cl.NCC1(F)CO1

| product | barrier (kcal/mol) | reaction energy (kcal/mol) |
|---|---|---|
| C/C(F)=C(\S)Cl.N=CC1(F)CO1 | 27.5 ± 0.9 | +2.1 ± 0.9 |
| NC[C@@]1(F)O[C@@H]1C/C(F)=C(\S)Cl | 45.6 ± 0.8 | -19.2 ± 0.8 |
| C/C(F)=C(/Cl)S[C@@H]1O[C@]1(F)CN | 48.6 ± 0.8 | -19.1 ± 0.8 |
| C=[NH2+].O=C(F)CC/C(F)=C(\[S-])Cl | 51.6 ± 2.2 | +5.4 ± 2.2 |

From CSSC(/N=C\CO)=N/C#N

| product | barrier (kcal/mol) | reaction energy (kcal/mol) |
|---|---|---|
| CSSC1=NC(CO)N=C=N1 | 26.6 ± 0.8 | +25.9 ± 0.8 |